Calculated relative energies of isomers, kcal/mol (gas phase, electronic energies; best shapes found; ±0.6 kcal/mol)

| isomer | energy |
|---|---|
| C(=C1C=NC1)=C1CCSC1 | 0.0 |
| C=C(/C=C1/C=NC1)CC=S | 2.2 |
| C=C(/C=C1\C=NC1)CC=S | 2.7 |
| C1#CC2(C=NC1)CCSC2 | 9.2 |
| C1=NC=C1/C=C1/CCSC1 | 16.6 |

| isomer | energy |
|---|---|
| CS(=O)CP(O)CC(=O)O | 0.0 |
| CS(=O)(=O)CPCC(=O)O | 6.1 |
| CS(=O)(=O)CP1CC(O)O1 | 22.0 |
| CS(=O)(O)=CPCC(=O)O | 38.6 |
| C=S(=O)(O)CPCC(=O)O | 54.2 |
| CS1(=O)=CPCC(O)(O)O1 | 56.2 |
| C=S(C)(=O)OC1(O)CPO1 | 68.7 |

| isomer | energy |
|---|---|
| CC(=O)OP(O)CS(C)=O | 0.0 |
| CC(=O)OPCS(C)(=O)=O | 16.1 |
| C=C(O)OPCS(C)(=O)=O | 40.9 |
| CC(=O)OPC=S(C)(=O)O | 49.8 |
| C=S(C)(=O)OPOC(C)=O | 50.3 |
| CC1(O)OPC=S(C)(=O)O1 | 59.0 |
| C=S(=O)(O)CPOC(C)=O | 63.6 |

| isomer | energy |
|---|---|
| N/C(=C\C=O)[NH2+][BH2-]NC(=O)O | 0.0 |
| N=C(/C=C\O)[NH2+][BH2-]NC(=O)O | 3.6 |
| NC1(/C=C\O)[NH2+][BH2-]N1C(=O)O | 23.6 |

| isomer | energy |
|---|---|
| O=CC1=NCCC1Br | 0.0 |
| OC(Br)C1=CCC=N1 | 3.9 |
| Br[C@@H]1O[C@H]2CCN=C12 | 36.9 |
| BrC1=C2NCCC2O1 | 51.6 |

| isomer | energy |
|---|---|
| COC(=O)CPS | 0.0 |
| COP(S)CC=O | 3.7 |
| COC1CP(S)O1 | 9.2 |
| CO/C(O)=C/PS | 22.8 |
| COC1(O)CP1S | 29.5 |

| isomer | energy |
|---|---|
| CO[C@@](F)(Cl)[C@H](N)C=O | 0.0 |
| COC(F)(Cl)COC=N | 2.8 |
| CO[C@@](F)(Cl)[C@H](O)C=N | 3.4 |
| CO[C@@](F)(Cl)[C@@H]1O[C@H]1N | 16.4 |

| isomer | energy |
|---|---|
| O=[N+]1C=CC(O)O1 | 0.0 |
| O=C/C=C/[N+](=O)O | 17.0 |
| O=[N+]([O-])/C=C/C=[OH+] | 17.4 |
| O=[N+](O)C=C=CO | 30.9 |
| [O-][N+](O)=C=CC=[OH+] | 46.5 |

| isomer | energy |
|---|---|
| O=C=C=CCNC=O | 0.0 |
| O=CC#CCNC=O | 3.9 |
| O=C=C=C1CNCO1 | 5.8 |
| C=NCC(O)=C=C=O | 11.8 |
| O=C=CC12CN1CO2 | 34.2 |

| isomer | energy |
|---|---|
| O=C1ONC/C1=C/O | 0.0 |
| O=CC1CNOC1=O | 0.6 |
| C=NOC(=O)/C=C\O | 11.1 |
| O=CC1=C(O)ONC1 | 16.2 |
| O=C=C(C=O)CNO | 20.4 |
| O=C1ON2C[C@@H]1[C@@H]2O | 23.7 |